Calculated relative energies of isomers, kcal/mol (electronic energies, gas phase; best shapes found; ±0.6 kcal/mol)

CP(C)/C=C/C(=O)O  0.0
CP1CC1C=C(O)O  26.6
CP(C)C(O)C=C=O  28.1
CP(C)C1C=C(O)O1  42.1
CP(C)C=C=C(O)O  43.7

---

CC(=O)O/C=C/C(=O)O  0.0
C=C(O)O/C=C/C(=O)O  26.9
CC(=O)OC=C=C(O)O  43.5

---

C#CCS(=O)(=O)O  0.0
O=S(=O)(O)C1C=C1  16.7
C#CC=S(=O)(O)O  43.1

---

C=C1C[C@H](C)C(=C)[C@]1(N)F  0.0
C=CC(=C)C(N)(F)C(=C)C  14.2
C=C[C@]1(C)C=C(C)[C@@]1(N)F  20.0
C=CC(=C)C1(F)NC1(C)C  25.4
C=C[C@]1(C)N[C@@]1(F)C(=C)C  27.3